Calculated reactions, lowest barriers found (electronic energies, gas phase; products apart; from a machine-learned potential, ±0.6 kcal/mol)

CCC(C)(S)N=C=O

| product | barrier (kcal/mol) | reaction energy (kcal/mol) |
|---|---|---|
| CC/C(C)=N\C(=O)S | 41.5 | 4.0 |
| CCC(C)=S.N#CO | 45.7 | 38.1 |
| CCC(C)=S.N=C=O | 50.3 | 13.4 |
| C/C=C(/C)S.N#CO | 51.5 | 40.3 |
| C=C(S)CC.N#CO | 53.2 | 42.9 |